Loss of hydrogen sulfide, calculated barrier and reaction energy (gas phase, no zero-point energy; products apart; closed-shell steps only)

(barrier, reaction energy; kJ/mol)
C=CC(CC)N(C)N(C)S → C=CC(CC)[N+](=C)[N-]C.S: 126 ± 3, 101 ± 3
NC1=C2C(S)N2N1 → NC1=C=CN=N1.S: 147 ± 2, 10 ± 9
CCC(S)NCCl → C/C=C/NCCl.S: 216 ± 2, 79 ± 2
CC(S)C1(O)CC1 → C=CC1(O)CC1.S: 277 ± 2, 99 ± 2
OB(O)[C@H]1CC[C@H](S)CC1 → OB(O)C1CC=CCC1.S: 305 ± 3, 75 ± 3
CC(=O)N[C@H]1CC[C@@H](S)CC1 → CC(=O)NC1CC=CCC1.S: 318 ± 3, 85 ± 3